Calculated start, saddle point and product (gas phase, electronic energies; from a machine-learned potential, ±0.5 kcal/mol)

FCC(=S)OCS → C=S.O=C(S)CF

Reactant (Å):
C 1.405 -1.350 -0.611
C 0.281 -0.640 0.101
S -0.911 -1.359 0.930
O 0.470 0.669 -0.080
C -0.483 1.576 0.488
F 1.271 -2.707 -0.554
S -1.951 1.802 -0.516
H 1.411 -1.033 -1.653
H 2.350 -1.066 -0.146
H 0.029 2.531 0.523
H -0.752 1.235 1.483
H -2.569 0.693 -0.093

Transition state (Å), 28.9 kcal/mol above it:
C 1.388 -1.430 -0.544
C 0.285 -0.514 -0.062
S -1.168 -1.209 0.492
O 0.574 0.701 -0.125
C -0.685 1.900 0.454
F 1.064 -2.750 -0.389
S -2.146 1.722 -0.355
H 1.561 -1.220 -1.598
H 2.292 -1.215 0.025
H -0.074 2.768 0.242
H -0.604 1.526 1.469
H -1.937 0.074 0.262

Product (Å), at 9.5 kcal/mol:
C 1.544 -1.980 -0.073
C 0.532 -0.854 -0.053
S -1.148 -1.379 0.026
O 0.907 0.293 -0.091
C -1.119 2.892 0.069
F 0.939 -3.212 0.007
S -2.594 2.243 0.031
H 2.110 -1.920 -1.001
H 2.215 -1.855 0.776
H -0.982 3.968 0.101
H -0.227 2.273 0.060
H -1.624 -0.118 0.019

Changing bonds at start, saddle and product (Å; atoms numbered as listed): O4–C5 1.43, 1.83, 3.30; S7–H12 1.34, 1.77, 2.55; S3–H12 2.83, 1.51, 1.35